Calculated relative energies of isomers, kcal/mol (gas phase, electronic energies; best shapes found; machine-learned potential, ±0.5 kcal/mol)

C/C=C(\C)C(F)(CC)CO < C=C(CC)C(F)(CC)CO < CC[C@]1(F)CO[C@]1(C)CC
0, 4, 6

COC(=S)C(C)Br < COC(C)C(=S)Br < CO/C(C)=C(/S)Br
0, 14, 19

CC[SiH](N)CC#N < [C-]#[N+][Si@H](C)[C@@H](C)N < CC1NC(=N)C[SiH2]1 < CC(N)[SiH2]CC#N < C=C=N[SiH2]C(C)N < CC(N)[SiH2]C=C=N
0, 21, 30, 33, 45, 55

CC(C)=C(Br)C=O < C/C(=C\Br)CC=O < C=C(C)/C(Br)=C/O < C=C(C)/C(Br)=C\O < CC1=C(Br)C(O)C1 < CC1(O)CC=C1Br < C[C@H]1C[C@@H]2O[C@]12Br
0, 3, 4, 8, 14, 15, 30

N=C(CO)CS < C/C(CS)=N/O < CC1(NO)CS1 < C=C(CS)NO < C=C([CH-]S)[NH2+]O
0, 24, 34, 38, 88

C/N=C/C(=O)O < C/[NH+]=C/C(=O)[O-] < C=NC=C(O)O < C=[NH+]/C=C(/[O-])O < CN=C=C(O)O
0, 18, 19, 20, 47